Computed barriers for different R in [R]C(O)=CC(C)=O ([1,3] hydrogen shift) (gas phase, electronic energies; closed-shell steps only; lowest routes found)

R = carboxy: CC(=O)/C=C(/O)C(=O)O → CC(=O)CC(=O)C(=O)O

barrier, kJ/mol
C#C/C(O)=C\C(C)=O → C#CC(=O)CC(C)=O: 243 ± 1
CC(=O)/C=C(/O)OC(F)(F)F → CC(=O)CC(=O)OC(F)(F)F: 210 ± 3
CS/C(O)=C\C(C)=O → CSC(=O)CC(C)=O: 186 ± 2
CC(=O)/C=C(/O)C(=O)O → CC(=O)CC(=O)C(=O)O: 252 ± 2
CC(=O)/C=C(/O)F → CC(=O)CC(=O)F: 219 ± 2